Lowest calculated barriers found (gas phase, electronic energies; reactants and products apart; machine-learned potential)

product, reaction energy, barrier (kJ/mol)

C=CCCCl.S
CC(S)CCCl	-97 ± 2	192 ± 2
SCCCCCl	-89 ± 2	219 ± 2
C=CCCS.Cl	-11 ± 2	263 ± 2
BO.C#CCCCl
C=C(BO)CCCl	-206 ± 2	67 ± 2
ClCCC1=C[BH2-][OH+]1	28 ± 2	128 ± 2
C#CC(BO)CCl.[H][H]	6 ± 2	184 ± 2
BO/C=C/CCCl	-111 ± 2	283 ± 2
BO.COCCCl
C.OBOCCCl	-231 ± 2	225 ± 2
CCOC.OBCl	-162 ± 2	248 ± 2
BO.ClCOc1ccccc1
OBC1C=CCC=C1OCCl	-9 ± 3	180 ± 4
OB[C@H]1C=C[C@H](OCCl)C=C1	12 ± 3	181 ± 3
OBC1C=CCC(OCCl)=C1	-4 ± 3	198 ± 3
OBC1(OCCl)C=CCC=C1	29 ± 3	205 ± 4
CCl.OBOc1ccccc1	-197 ± 3	246 ± 3
BOC1(OCCl)C=CC=CC1	74 ± 3	267 ± 3
BO[C@@H]1C=CC=C[C@H]1OCCl	92 ± 3	302 ± 4
BO.CCl
OBCCl.[H][H]	14 ± 1	185 ± 1
[OH2+][BH2-]CCl	59 ± 1	223 ± 1
C[OH+][BH2-]Cl	2 ± 1	248 ± 1
C.OBCl	-174 ± 1	265 ± 1
BOC.Cl	23 ± 1	271 ± 2
BO.C=C(C)CCl
CC(CCl)CBO	-136 ± 2	51 ± 2
C=C(CCl)CBO.[H][H]	7 ± 2	190 ± 2
BOC(C)(C)CCl	-67 ± 2	196 ± 2
C=C(C)C(Cl)BO.[H][H]	5 ± 2	197 ± 2
BOCC(C)CCl	-56 ± 2	239 ± 2